Calculated reaction energies (electronic energies, gas phase; products apart; closed-shell steps only; ±0.8 kcal/mol)

reactant: CN(C)CN(C)C(N)N
product: CNCN(C)C.N=CN
reaction energy: 9.7 kcal/mol

reactant: CN(C)CN(C)C(N)N
product: CN(C)CN(C)C=N.N
reaction energy: 4.4 kcal/mol

reactant: CN(C)CN(C)C(N)N
product: C/N=C/N.CN(C)CN
reaction energy: 8.4 kcal/mol

reactant: CCS[C@H](NC(C)=O)[C@H](C)N
product: CC(=N)O.CCS/C=C(\C)N
reaction energy: 27.8 kcal/mol

reactant: CCS[C@H](NC(C)=O)[C@H](C)N
product: C.CCS[C@H](N=C=O)[C@H](C)N
reaction energy: 20.1 kcal/mol

reactant: CCS[C@H](NC(C)=O)[C@H](C)N
product: C.CCSC(C=N)NC(C)=O
reaction energy: 23.0 kcal/mol

reactant: CCS[C@H](NC(C)=O)[C@H](C)N
product: CC=N.CCSCNC(C)=O
reaction energy: 23.0 kcal/mol